Lowest calculated barriers found (electronic energies, gas phase; products apart; closed-shell steps only; machine-learned potential)

Reactant: C=C1N=[NH+][BH2-]C1(CN)ON
Product: CC1=NNBC1(CN)ON
Reaction energy: -146 ± 3 kJ/mol
Barrier: 229 ± 3 kJ/mol

* * *

Reactant: CC(=N)C[SiH](C)CF
Product: CC(=N)CC[SiH](C)F
Reaction energy: -221 ± 2 kJ/mol
Barrier: 236 ± 2 kJ/mol

Reactant: CC(=N)C[SiH](C)CF
Product: C/C(N)=C/[SiH](C)CF
Reaction energy: 3 ± 2 kJ/mol
Barrier: 246 ± 2 kJ/mol

Reactant: CC(=N)C[SiH](C)CF
Product: C[C@@H]1C[Si@](C)(CF)N1
Reaction energy: -51 ± 2 kJ/mol
Barrier: 275 ± 3 kJ/mol

Reactant: CC(=N)C[SiH](C)CF
Product: C=C(N)C[SiH](C)CF
Reaction energy: 18 ± 2 kJ/mol
Barrier: 280 ± 2 kJ/mol

Reactant: CC(=N)C[SiH](C)CF
Product: C=[Si](C)CC(C)=N.F
Reaction energy: 104 ± 2 kJ/mol
Barrier: 319 ± 2 kJ/mol

Reactant: CC(=N)C[SiH](C)CF
Product: CC1(C)C[SiH](CF)N1
Reaction energy: -18 ± 2 kJ/mol
Barrier: 325 ± 3 kJ/mol

Reactant: CC(=N)C[SiH](C)CF
Product: CC#N.C[SiH](C)CF
Reaction energy: 20 ± 2 kJ/mol
Barrier: 407 ± 3 kJ/mol

Reactant: CC(=N)C[SiH](C)CF
Product: C.C[SiH](CF)CC#N
Reaction energy: 14 ± 2 kJ/mol
Barrier: 419 ± 2 kJ/mol

* * *

Reactant: C[C@@H](CO)[C@@](C)(N=O)[C@H]1CO1
Product: C/C(=N/O)C1CO1.C/C=C\O
Reaction energy: 14 ± 3 kJ/mol
Barrier: 202 ± 3 kJ/mol

Reactant: C[C@@H](CO)[C@@](C)(N=O)[C@H]1CO1
Product: C/C(=N\OCC=O)C(C)CO
Reaction energy: -125 ± 3 kJ/mol
Barrier: 213 ± 9 kJ/mol

Reactant: C[C@@H](CO)[C@@](C)(N=O)[C@H]1CO1
Product: CC(=O)[C@](C)(N=O)[C@@H](C)CO
Reaction energy: -117 ± 3 kJ/mol
Barrier: 256 ± 9 kJ/mol

Reactant: C[C@@H](CO)[C@@](C)(N=O)[C@H]1CO1
Product: C[C@@H](CO)[C@](C)(CC=O)N=O
Reaction energy: -86 ± 3 kJ/mol
Barrier: 272 ± 9 kJ/mol

Reactant: C[C@@H](CO)[C@@](C)(N=O)[C@H]1CO1
Product: C=O.CC[C@@](C)(N=O)[C@H]1CO1
Reaction energy: 82 ± 3 kJ/mol
Barrier: 405 ± 3 kJ/mol

* * *

Reactant: CCC(CC)=NC(F)=S
Product: C/C=C(CC)\N=C(\F)S
Reaction energy: 21 ± 3 kJ/mol
Barrier: 110 ± 3 kJ/mol

Reactant: CCC(CC)=NC(F)=S
Product: C/C=C(CC)/N=C(/F)S
Reaction energy: 28 ± 3 kJ/mol
Barrier: 112 ± 3 kJ/mol

Reactant: CCC(CC)=NC(F)=S
Product: CCC(F)(CC)N=C=S
Reaction energy: -53 ± 3 kJ/mol
Barrier: 164 ± 3 kJ/mol

Reactant: CCC(CC)=NC(F)=S
Product: CCC1(/N=C(/F)S)CC1
Reaction energy: 72 ± 3 kJ/mol
Barrier: 175 ± 3 kJ/mol

Reactant: CCC(CC)=NC(F)=S
Product: C/C=C(\CC)N=C=S.F
Reaction energy: 6 ± 3 kJ/mol
Barrier: 192 ± 3 kJ/mol

Reactant: CCC(CC)=NC(F)=S
Product: CCC1=NC(F)(S)CC1
Reaction energy: -47 ± 3 kJ/mol
Barrier: 275 ± 3 kJ/mol

Reactant: CCC(CC)=NC(F)=S
Product: C=C(CC)/N=C(/F)SC
Reaction energy: 36 ± 3 kJ/mol
Barrier: 292 ± 3 kJ/mol